Calculated reactions, lowest barriers found (electronic energies, gas phase; products apart; closed-shell steps only; from a machine-learned potential)

{"reactant": "NBCCF", "reactions_kj_mol": [{"product": "C=C.NBF", "barrier": 146, "reaction_energy": -66, "error": 2, "type": "loss of ethylene"}, {"product": "C=CBN.F", "barrier": 244, "reaction_energy": 50, "error": 2, "type": "loss of hydrogen fluoride"}, {"product": "N=BCCF.[H][H]", "barrier": 328, "reaction_energy": 159, "error": 2, "type": "loss of hydrogen"}]}

{"reactant": "C#CBCC#CC", "reactions_kj_mol": [{"product": "C#CBC(C)=C=C", "barrier": 38, "reaction_energy": -20, "error": 2, "type": "[1,3] shift of a group"}]}

{"reactant": "BCNC(C)=O", "reactions_kj_mol": [{"product": "BC/N=C(\\C)O", "barrier": 196, "reaction_energy": 59, "error": 2, "type": "[1,3] hydrogen shift"}]}

{"reactant": "CBOc1ccccc1", "reactions_kj_mol": [{"product": "CB1OC12C=CC=CC2", "barrier": 335, "reaction_energy": 161, "error": 3}, {"product": "CB1OC12C=CCC=C2", "barrier": 371, "reaction_energy": 156, "error": 3}, {"product": "CB=O.c1ccccc1", "barrier": 402, "reaction_energy": -36, "error": 9}, {"product": "B1CC2C=CCC=C2O1", "barrier": 431, "reaction_energy": 81, "error": 9}, {"product": "CBOC1=C=CC=CC1", "barrier": 453, "reaction_energy": 311, "error": 3}]}

{"reactant": "C=CCCBC(F)(F)F", "reactions_kj_mol": [{"product": "FC(F)(F)B1CCCC1", "barrier": 51, "reaction_energy": -111, "error": 3}, {"product": "FC(F)(F)B1C=CCC1.[H][H]", "barrier": 94, "reaction_energy": 4, "error": 3, "type": "loss of hydrogen"}, {"product": "FC1CCB(C(F)F)C1", "barrier": 114, "reaction_energy": -67, "error": 3}, {"product": "CC/C=C\\BC(F)(F)F", "barrier": 157, "reaction_energy": -24, "error": 3}, {"product": "C=C(BC(F)(F)F)CC", "barrier": 286, "reaction_energy": -18, "error": 3}]}

{"reactant": "BCC(F)F", "reactions_kj_mol": [{"product": "BF.C=CF", "barrier": 77, "reaction_energy": -40, "error": 1}, {"product": "B/C=C/F.F", "barrier": 234, "reaction_energy": 60, "error": 2, "type": "loss of hydrogen fluoride"}]}

{"reactant": "Clc1ccc(BCc2cccs2)cc1", "reactions_kj_mol": [{"product": "ClC1=CC/C(=[BH-]\\C=C2/C=CC=[S+]2)C=C1", "barrier": 283, "reaction_energy": 190, "error": 9, "type": "[1,4] hydrogen shift"}]}

{"reactant": "CN(C)BC[N+](=O)[O-]", "reactions_kj_mol": [{"product": "C=[N+]([O-])OBN(C)C", "barrier": 107, "reaction_energy": -26, "error": 2, "type": "[1,3] shift of a group"}, {"product": "CN(C)B/C=[N+](/[O-])O", "barrier": 242, "reaction_energy": 39, "error": 2, "type": "[1,3] hydrogen shift"}, {"product": "CN(C)BCON=O", "barrier": 284, "reaction_energy": 21, "error": 3, "type": "[1,2] shift of a group"}, {"product": "B=NC.C=[N+]([O-])OC", "barrier": 399, "reaction_energy": 217, "error": 3}]}